Easiest reactions found, calculated (electronic energies, gas phase; relative to separate molecules; products apart, ions in contact; closed-shell steps only; machine-learned potential)

# N/C(C#CF)=C1\C=NCC1
1. NC(=C=CF)C1=CCN=C1; barrier 145 ± 3 kJ/mol; energy change -66 ± 3 kJ/mol  ([1,5] hydrogen shift)
2. NC(C#CF)C1=CN=CC1; barrier 335 ± 3 kJ/mol; energy change +33 ± 3 kJ/mol  ([1,5] hydrogen shift)
3. NC1=C=C(F)[C@H]2CN=C[C@H]12; barrier 375 ± 3 kJ/mol; energy change +74 ± 3 kJ/mol
# CC1N=CN=N1.COCC(=O)O
1. CO/C=C(/O)O[C@H]1N=N[C@@H](C)N1; barrier 174 ± 4 kJ/mol; energy change +85 ± 4 kJ/mol  (addition)
# C/C=C(/C)OCl.NCC[SiH2]N
1. C/C=C(/C)O[SiH](N)CCN.Cl; barrier 76 ± 9 kJ/mol; energy change -348 ± 3 kJ/mol
2. C/C=C(/C)[O-].Cl.NCC[SiH]=[NH2+]; barrier 78 ± 9 kJ/mol; energy change +13 ± 9 kJ/mol  (loss of hydrogen chloride)
# CC(C)(P)C[SiH3]
1. CC(C)=C[SiH3].P; barrier 273 ± 2 kJ/mol; energy change +86 ± 2 kJ/mol
2. CC1(P)C[SiH2]C1.[H][H]; barrier 358 ± 2 kJ/mol; energy change +120 ± 2 kJ/mol  (loss of hydrogen)
3. C.CC(=P)C[SiH3]; barrier 371 ± 9 kJ/mol; energy change +63 ± 2 kJ/mol  (loss of methane)
4. CC(C[SiH3])CP; barrier 434 ± 2 kJ/mol; energy change +2 ± 2 kJ/mol
# CC1=CC=C(N)CO1
1. C=C(N)/C=C\C(C)=O; barrier 120 ± 2 kJ/mol; energy change +2 ± 2 kJ/mol  (ring opening)
2. CC1C=CC(N)=CO1; barrier 206 ± 2 kJ/mol; energy change +27 ± 2 kJ/mol  ([1,5] hydrogen shift)
3. C[C@]12C[C@H]1C(N)=CO2; barrier 239 ± 2 kJ/mol; energy change +69 ± 2 kJ/mol
4. CC1=CCC(=N)CO1; barrier 287 ± 2 kJ/mol; energy change +2 ± 2 kJ/mol  ([1,3] hydrogen shift)
5. CC1C=CC(=N)CO1; barrier 307 ± 2 kJ/mol; energy change +9 ± 2 kJ/mol  ([1,5] hydrogen shift)
6. C=C1C=CC(N)CO1; barrier 314 ± 2 kJ/mol; energy change +28 ± 2 kJ/mol  ([1,5] hydrogen shift)
# OC1=C(C=S)CC(O)N1
1. O=C1NC(O)C/C1=C/S; barrier 6 ± 3 kJ/mol; energy change -24 ± 3 kJ/mol  ([1,5] hydrogen shift)
2. O.OC1=C(C=S)CC=N1; barrier 253 ± 3 kJ/mol; energy change +72 ± 3 kJ/mol  (loss of water)
3. N=C(O)/C(C=S)=C\CO; barrier 297 ± 3 kJ/mol; energy change +121 ± 3 kJ/mol
4. OC1=NC(O)C/C1=C\S; barrier 339 ± 3 kJ/mol; energy change +28 ± 3 kJ/mol  ([1,5] hydrogen shift)
5. OC1C/C(=C\[S-])C([OH2+])=N1; barrier 359 ± 3 kJ/mol; energy change +322 ± 3 kJ/mol  ([1,3] hydrogen shift)
# CCC(C)(C=O)N=C=O
1. CCC1=NC(=O)OC1C; barrier 183 ± 3 kJ/mol; energy change -42 ± 3 kJ/mol
2. CCC1OC(=O)N=C1C; barrier 184 ± 3 kJ/mol; energy change -44 ± 3 kJ/mol
3. C=C(C=O)CC.N#CO; barrier 240 ± 3 kJ/mol; energy change +170 ± 3 kJ/mol
4. C/C=C(\C)C=O.N#CO; barrier 242 ± 3 kJ/mol; energy change +157 ± 3 kJ/mol
5. C/C(=C\O)N=C=O.C=C; barrier 250 ± 3 kJ/mol; energy change +145 ± 3 kJ/mol  (loss of ethylene)
6. C/C=C(/C)C=O.N=C=O; barrier 291 ± 3 kJ/mol; energy change +64 ± 3 kJ/mol  (loss of isocyanic acid)
7. CCC(=O)/N=C(\C)C=O; barrier 389 ± 3 kJ/mol; energy change +40 ± 3 kJ/mol  ([1,3] shift of a group)
# O=C1N=CCO1.SC1CNSC1
1. O[C@]1(S[C@@H]2CNSC2)N=CCO1; barrier 193 ± 4 kJ/mol; energy change +4 ± 4 kJ/mol  (addition)
# FC(=S)C1=NCCS1
1. FC1=C2SCCN2S1; barrier 217 ± 9 kJ/mol; energy change +149 ± 2 kJ/mol  (ring closure (ring of 4))
2. F/C(S)=C1/N=CCS1; barrier 289 ± 2 kJ/mol; energy change +21 ± 2 kJ/mol  ([1,5] hydrogen shift)
3. C/C=N\C(=S)C(F)=S; barrier 307 ± 2 kJ/mol; energy change +63 ± 2 kJ/mol
4. FC(S)=C=NCC=S; barrier 340 ± 2 kJ/mol; energy change +197 ± 2 kJ/mol
5. C=CNC(=S)C(F)=S; barrier 368 ± 3 kJ/mol; energy change +26 ± 2 kJ/mol
# CC(=S)/C(P)=C(\C)O
1. CC1=C(P)C(C)(O)S1; barrier 72 ± 2 kJ/mol; energy change +2 ± 3 kJ/mol  (ring closure (ring of 4))
2. CC(=O)C(P)C(C)=S; barrier 201 ± 3 kJ/mol; energy change -23 ± 2 kJ/mol  ([1,3] hydrogen shift)
3. C/C(O)=C1/PC1(C)S; barrier 209 ± 9 kJ/mol; energy change +40 ± 2 kJ/mol
4. C.C=C(O)C(P)=C=S; barrier 348 ± 2 kJ/mol; energy change +105 ± 2 kJ/mol  (loss of methane)
# C=C[C@H](Br)[C@@H](CC)[C@H](N)Cl
1. C=C[C@H](Br)[C@H](C=N)CC.Cl; barrier 103 ± 3 kJ/mol; energy change +72 ± 3 kJ/mol  (loss of hydrogen chloride)
2. C/C=C/Br.C/C=C/C(N)Cl; barrier 256 ± 3 kJ/mol; energy change +93 ± 3 kJ/mol
3. C/C=C/Br.C/C=C\C(N)Cl; barrier 261 ± 3 kJ/mol; energy change +108 ± 3 kJ/mol
4. C=CC(Br)/C(=C\N)CC.Cl; barrier 295 ± 3 kJ/mol; energy change +67 ± 3 kJ/mol  (loss of hydrogen chloride)
5. CC[C@@H]1[C@@H](Br)CC[C@@]1(N)Cl; barrier 410 ± 3 kJ/mol; energy change -87 ± 3 kJ/mol
# C=C(C=O)SC.Cc1ccc(F)o1
1. CSC1=CO[C@]2(C)OC(F)=C[C@@H]2C1; barrier 112 ± 4 kJ/mol; energy change -72 ± 4 kJ/mol  ([4+2] cycloaddition)
2. C=C(SC)[C@H](O)[C@@H]1C=C(F)OC1=C; barrier 162 ± 4 kJ/mol; energy change +17 ± 4 kJ/mol  (addition)